Calculated relative energies of isomers, kJ/mol (gas phase, no zero-point energy; best shapes found; machine-learned potential, ±2 kJ/mol)

C=C(C)C1NCSS1 < CC(C)=C/N=C/SS < C=C(C)/C=N/CSS
0, 23, 30

CNC(=O)C(C)C=N < CNC(=O)CCC=N < C/N=C1/CCC(N)O1 < CNC(=O)[C@@H]1C[C@H]1N < C[NH+]1C([O-])=CCC1N
0, 6, 18, 41, 112

C#C/C(Cl)=C\C=O < C#CC1=CC(Cl)O1 < ClC=C=C1C=CO1 < C#CC1(Cl)C=CO1
0, 100, 125, 129

C=NC(=C)C(N)=S < [C-]#[N+]CSC(=C)N < NC12CC1=NCS2
0, 84, 185